Computed reactions and barriers (gas phase, no zero-point energy; products apart)

reactant: CC1=[CH:1]C(C)([CH:2]=[O:3])O[NH:4]1
product: CC1=[N:4]O[C@]2(C)[C@H:1]1[C@@H:2]2[OH:3]
bonds: broken N4-H5; formed C1-C2, O3-H5
reaction energy: +3 ± 3 kJ/mol
barrier: 126 ± 3 kJ/mol

reactant: CC1=[CH:1][C:2](C)([CH:3]=O)[O:4][NH:5]1
product: CC([CH:1]([C:2](C)=[O:4])[CH:3]=O)=[NH:5]
bonds: broken C2-C3, O4-N5; formed C1-C3
reaction energy: -159 ± 3 kJ/mol
barrier: 181 ± 9 kJ/mol

reactant: CC1=C[C:1](C)([CH:2]=O)O[NH:3]1
product: Cc1c[c:1](C)o[n:3]1.O=[CH2:2]
bonds: broken C1-C2, N3-H4; formed C2-H4
reaction energy: -27 ± 3 kJ/mol
barrier: 217 ± 3 kJ/mol

reactant: CC1=C[C:1](C=O)([CH3:2])O[NH:3]1
product: Cc1c[c:1](C=O)o[n:3]1.[CH4:2]
bonds: broken C1-C2, N3-H4; formed C2-H4
reaction energy: -54 ± 3 kJ/mol
barrier: 276 ± 3 kJ/mol